Computed barriers and reaction energies (gas phase, electronic energies; relative to separate molecules)

CC1=[C:1](N)[CH:2](C)N=C1>>CC1=CN=[C:2](C)[CH:1]1N
broken C2–H3; formed C1–H3
activation energy 33 ± 1 kcal/mol, ΔE 7 ± 1 kcal/mol

CC1=C(N)[CH:1](C)[N:2]=C1>>Cc1c[nH:2][c:1](C)c1N
broken C1–H3; formed N2–H3
activation energy 37 ± 1 kcal/mol, ΔE -7 ± 1 kcal/mol

CC1=C(N)[CH:1]([CH3:2])[N:3]=C1>>Cc1c[n:3]([CH3:2])[cH:1]c1N
broken C1–C2; formed C2–N3
activation energy 60 ± 1 kcal/mol, ΔE 0 ± 1 kcal/mol

CC1=C(N)C(C)[N:1]=[CH:2]1>>CC1=C(N)C(C)[NH:1][C:2]1
broken C2–H3; formed N1–H3
activation energy 77 ± 1 kcal/mol, ΔE 34 ± 1 kcal/mol

CC(C)(N)[N:1]=[S:2].CNOC1N[NH:3]1>>CNOC1N[N:3]1[S:2][NH:1]C(C)(C)N
broken N3–H4; formed N1–H4, S2–N3
activation energy 25 ± 2 kcal/mol, ΔE -28 ± 2 kcal/mol